Computed reactions, easiest found (electronic energies, gas phase; reactants and products apart; closed-shell steps only; from a machine-learned potential)

From CCN1CC=C1C=S

| product | barrier (kcal/mol) | reaction energy (kcal/mol) |
|---|---|---|
| C=C/C(C=S)=N/CC | 31.6 ± 0.6 | -10.2 ± 0.6 |
| C1=C2CCN2CCS1 | 52.6 ± 0.6 | -20.7 ± 0.6 |
| C=C.S=CC1=NCC1 | 52.9 ± 0.6 | +15.8 ± 0.6 |
| C=C.S=CC1=CCN1 | 77.3 ± 0.6 | +23.0 ± 0.6 |

From CNC(N)=S.FC(F)C1=CN1

| product | barrier (kcal/mol) | reaction energy (kcal/mol) |
|---|---|---|
| CNC(=N)S[C@H]1N[C@@H]1C(F)F | 9.2 ± 0.9 | -55.7 ± 0.8 |
| C/N=C(/N)SC1(C(F)F)CN1 | 18.6 ± 0.8 | -52.6 ± 0.8 |

From FC1CCCC1=C=S

| product | barrier (kcal/mol) | reaction energy (kcal/mol) |
|---|---|---|
| FC(=S)C1=CCCC1 | 50.7 ± 0.6 | -11.7 ± 0.6 |
| F.S=C=C1C=CCC1 | 55.0 ± 0.6 | +10.5 ± 0.6 |
| FC1CCC=C1C=S | 70.4 ± 0.6 | -5.8 ± 0.6 |
| FC1CCC(=C=S)C1 | 83.7 ± 0.6 | -0.4 ± 0.6 |
| C=CCC(F)C#CS | 87.5 ± 0.6 | +33.8 ± 0.6 |
| F/C=C\CCC#CS | 91.4 ± 2.1 | +31.9 ± 0.6 |

From B/C(=C\C)N=C

| product | barrier (kcal/mol) | reaction energy (kcal/mol) |
|---|---|---|
| C/C=C1\BN1C | 26.4 ± 0.4 | -8.5 ± 0.4 |
| BC1=NCC1C | 37.0 ± 0.4 | +6.9 ± 0.4 |
| B/C(C=C)=N/C | 66.0 ± 0.5 | +6.2 ± 0.4 |
| B/C=N\C=C\C | 67.6 ± 0.6 | +1.2 ± 0.4 |
| B/C(C=C)=N\C | 85.8 ± 0.5 | +5.4 ± 0.4 |

From CC=C=NC(=O)C(C)=N

| product | barrier (kcal/mol) | reaction energy (kcal/mol) |
|---|---|---|
| C/C=C/N=C=O.CC#N | 34.0 ± 0.6 | -17.0 ± 0.6 |
| CC(=C=O)NC(C)C#N | 36.2 ± 0.7 | -2.1 ± 0.6 |
| C/C=C\N=C=O.C=C=N | 55.1 ± 0.6 | +10.3 ± 0.6 |
| C=C(N)C(=O)N=C=CC | 70.1 ± 0.6 | 0.0 ± 0.6 |

From CC(C)=CC(C)(O)CO

| product | barrier (kcal/mol) | reaction energy (kcal/mol) |
|---|---|---|
| C/C(O)=C/C(C)C.C=O | 50.6 ± 0.4 | +18.1 ± 0.4 |
| C=C(C=C(C)C)CO.O | 66.7 ± 0.4 | +15.8 ± 0.4 |
| CC(C)[C@H]1OC[C@@]1(C)O | 75.4 ± 0.4 | +8.7 ± 0.4 |
| C=C(C)C.CC(=O)CO | 76.9 ± 0.4 | +8.8 ± 0.4 |

From C=C1CCC(OCN)=C1NC

| product | barrier (kcal/mol) | reaction energy (kcal/mol) |
|---|---|---|
| C=C1CCC(=O)C1NC.C=N | 39.4 ± 0.8 | +14.7 ± 0.8 |
| C=C1CCC(O)=C1NC.C=N | 46.0 ± 0.9 | +15.1 ± 0.8 |
| C=C=C(NC)/C(=C\C)OCN | 109.5 ± 0.8 | +32.7 ± 0.8 |

From CC1(C)CC(C)(C)C1=S

| product | barrier (kcal/mol) | reaction energy (kcal/mol) |
|---|---|---|
| CC1(C)C[C@]2(C)S[C@]12C | 60.4 ± 2.1 | +2.4 ± 0.6 |
| C=C(C)CC(C)(C)C=S | 64.3 ± 0.6 | +7.1 ± 0.6 |
| C.C=C1CC(C)(C)C1=S | 75.4 ± 2.1 | +21.9 ± 0.6 |

From CN(O)P(C)O.O=C(Cl)N1CN1

| product | barrier (kcal/mol) | reaction energy (kcal/mol) |
|---|---|---|
| CN(O)P(C)OC(=O)N1CN1.Cl | 18.9 ± 0.8 | -8.2 ± 0.8 |
| CN(OC(=O)N1CN1)P(C)O.Cl | 29.8 ± 0.8 | -9.9 ± 0.8 |

From N/N=C1/NC(Cl)C(=O)O1

| product | barrier (kcal/mol) | reaction energy (kcal/mol) |
|---|---|---|
| Cl.N/N=C1/N=CC(=O)O1 | 35.3 ± 0.7 | +10.4 ± 0.6 |
| NN=C=NC(Cl)C(=O)O | 60.4 ± 0.6 | +19.4 ± 0.6 |

From CCB(N)CSF

| product | barrier (kcal/mol) | reaction energy (kcal/mol) |
|---|---|---|
| C=S.CCB(N)F | 28.6 ± 0.5 | -25.7 ± 0.5 |
| CCB(N)C=S.F | 50.7 ± 0.5 | +2.3 ± 0.5 |

From C=CCC(O)C(CC)CC

| product | barrier (kcal/mol) | reaction energy (kcal/mol) |
|---|---|---|
| C=CC.CCC(=CO)CC | 62.5 ± 0.4 | +19.2 ± 0.4 |
| CCC(CC)[C@H]1C[C@@H](C)O1 | 67.6 ± 0.4 | +3.4 ± 0.4 |
| C/C=C\C(O)C(CC)CC | 72.5 ± 2.0 | -0.3 ± 0.4 |
| CCC(CC)C1CCCO1 | 75.4 ± 0.4 | -9.6 ± 0.4 |
| CCC(CC)[C@]1(O)C[C@H]1C | 76.5 ± 2.0 | +3.0 ± 0.4 |
| C=CCC=O.CCCCC | 90.3 ± 0.4 | +13.6 ± 0.4 |